Computed reactions, easiest found (gas phase, no zero-point energy; reactants and products apart; closed-shell steps only)

Reactions of C=C1CC(S)C1.OC/C(Br)=N/P
  OC/C(Br)=N/PC[C@@H]1C[C@H](S)C1   barrier 147 ± 4 kJ/mol   reaction energy -126 ± 4 kJ/mol  (addition)
  C=C1CC(SN(P)C(Br)CO)C1   barrier 331 ± 4 kJ/mol   reaction energy -28 ± 4 kJ/mol  (addition)

Reactions of C#C[C@](N=C)(SC)[C@H](C)O
  C=C=C(N=C)C(C)O.C=S   barrier 184 ± 3 kJ/mol   reaction energy +100 ± 3 kJ/mol
  C#CC(N=C)SC.CC=O   barrier 372 ± 3 kJ/mol   reaction energy +77 ± 3 kJ/mol  (loss of acetaldehyde)

Reactions of CC[C@]1(C(C)C)C[C@H]1N
  CCC(=C(C)C)C(C)N   barrier 323 ± 9 kJ/mol   reaction energy -27 ± 3 kJ/mol
  CCC(C)(C=N)C(C)C   barrier 358 ± 3 kJ/mol   reaction energy -44 ± 3 kJ/mol

Reactions of C#CC(C)CS.O=c1[nH]c(P)cs1
  C#C[C@H](C)CS[C@@]1(O)NC(P)=CS1   barrier 157 ± 4 kJ/mol   reaction energy +47 ± 4 kJ/mol  (addition)